Lowest calculated barriers found (electronic energies, gas phase; products apart; closed-shell steps only; machine-learned potential)

Start: N[C@H](NO)[C@@H]([SiH3])C=O

| product | barrier (kcal/mol) | reaction energy (kcal/mol) | kind |
|---|---|---|---|
| N/C=N/O.O/C=C/[SiH3] | 33.5 ± 0.6 | 15.3 ± 0.6 |  |
| ON[C@H]1N[C@H](O)[C@@H]1[SiH3] | 54.7 ± 0.6 | 14.1 ± 0.6 |  |
| N.O=CC([SiH3])/C=N\O | 61.1 ± 0.6 | 5.7 ± 0.6 | loss of ammonia |
| N=C(N)C([SiH3])C=O.O | 62.7 ± 0.6 | -33.6 ± 0.6 | loss of water |
| NC(NO)/C([SiH3])=C/O | 66.0 ± 0.6 | 7.4 ± 0.6 | [1,3] hydrogen shift |

---

Start: ClP1OO1

| product | barrier (kcal/mol) | reaction energy (kcal/mol) | kind |
|---|---|---|---|
| O=P(=O)Cl | 20.1 ± 2.1 | -77.3 ± 0.3 | ring opening |

---

Start: CCCC(N)CC(C)=C=O

| product | barrier (kcal/mol) | reaction energy (kcal/mol) | kind |
|---|---|---|---|
| CCC[C@H]1C[C@@H](C)C(=O)N1 | 43.9 ± 0.7 | -39.5 ± 0.7 |  |
| CC(=C=O)CC=N.CCC | 102.8 ± 0.7 | 17.7 ± 0.7 |  |

---

Start: C=C(ON)C(N)N

| product | barrier (kcal/mol) | reaction energy (kcal/mol) | kind |
|---|---|---|---|
| C=C(C=N)ON.N | 56.2 ± 0.5 | 12.3 ± 0.5 | loss of ammonia |

---

Start: C/C=C1\C(C=N)=CC1(N)NO

| product | barrier (kcal/mol) | reaction energy (kcal/mol) | kind |
|---|---|---|---|
| CC=C=C(C=N)/C=C(/N)NO | 33.2 ± 0.8 | -2.0 ± 0.8 | ring opening |
| C=C(C=N)C(=C\C)/C(N)=N\O | 58.0 ± 0.8 | -24.2 ± 0.8 |  |
| C/C=C(O)\C(C=N)=C/C(=N)N | 65.8 ± 0.8 | -58.4 ± 0.8 |  |

---

Start: C=C(N)/C(F)=C(\F)CC

| product | barrier (kcal/mol) | reaction energy (kcal/mol) | kind |
|---|---|---|---|
| CCC1(F)CC(N)=C1F | 43.6 ± 0.6 | 1.1 ± 0.6 | ring closure (ring of 4) |
| CC/C(F)=C(\F)C(C)=N | 63.1 ± 0.6 | -4.6 ± 0.6 | [1,3] hydrogen shift |
| C=C([NH3+])[C-](F)/C(F)=C\C | 82.5 ± 0.7 | 55.1 ± 0.7 | [1,5] hydrogen shift |
| C=C=N.CC/C(F)=C\F | 107.8 ± 0.6 | 32.9 ± 0.6 |  |

---

Start: CO[C@H](C)[C@@]1(C)CCCB1C

| product | barrier (kcal/mol) | reaction energy (kcal/mol) | kind |
|---|---|---|---|
| C=CC[C@@](C)(BC)[C@@H](C)OC | 46.3 ± 0.8 | 29.3 ± 0.8 |  |
| C=C[C@@](C)(B(C)C)[C@@H](C)OC | 88.8 ± 2.1 | 16.8 ± 0.8 |  |
| C=COC.CB1CCCC1C | 102.4 ± 0.8 | 23.2 ± 0.8 |  |

---

Start: CON([SiH2]O)C(=O)C1(C)CC1

| product | barrier (kcal/mol) | reaction energy (kcal/mol) | kind |
|---|---|---|---|
| C=O.CC1(/C(O)=N/[SiH2]O)CC1 | 54.6 ± 0.8 | -17.3 ± 0.8 | loss of formaldehyde |
| C=C(CC)C(=O)N(OC)[SiH2]O | 75.3 ± 2.1 | -5.7 ± 0.8 |  |
| CN(O[SiH2]O)C(=O)C1(C)CC1 | 76.9 ± 0.8 | -11.9 ± 0.8 |  |
| CC1(C(=O)/N=[SiH]\O)CC1.CO | 77.3 ± 0.8 | -7.0 ± 0.8 | loss of methanol |